Easiest reactions found, calculated (gas phase, electronic energies; products apart; from a machine-learned potential, ±1.4 kJ/mol)

C#CCCOC(=O)O

| product | reaction energy (kJ/mol) | barrier (kJ/mol) |
|---|---|---|
| C#CC=C.O=C(O)O | +58 | 201 |
| C=C=CC(=O)O.C=O | +97 | 283 |
| OC1(O)C=C=CCO1 | +165 | 316 |
| O=C1OCC/C1=C/O | -109 | 328 |
| OC12OC=C1CCO2 | +131 | 346 |
| OC1OC=C=CCO1 | +169 | 361 |